Computed reactant, transition state and product (gas phase, electronic energies; ±0.7 kcal/mol)

C=CCC1COC1=C → C=CCCC1=CCO1 ([3,3] sigmatropic shift)

18
reactant, positions in Å
C 0.24 -1.26 2.08
C 0.80 -0.29 1.37
C 0.07 0.92 0.88
C -0.09 0.99 -0.64
C 1.15 0.72 -1.51
O 0.54 -0.48 -2.05
C -0.61 -0.25 -1.32
C -1.73 -0.97 -1.31
H -0.80 -1.22 2.36
H 0.81 -2.12 2.41
H 1.85 -0.37 1.12
H 0.59 1.83 1.21
H -0.93 0.95 1.33
H -0.62 1.90 -0.91
H 1.34 1.45 -2.30
H 2.08 0.49 -0.99
H -1.82 -1.86 -1.92
H -2.55 -0.67 -0.68

18
transition state, 41.8 kcal/mol above the reactant
C -0.41 -1.38 1.03
C 0.66 -0.42 1.23
C 0.30 0.93 1.07
C -0.17 1.18 -0.71
C 1.10 1.00 -1.51
O 0.77 -0.42 -1.60
C -0.51 -0.13 -1.16
C -1.20 -1.17 -0.46
H -1.23 -1.22 1.73
H -0.08 -2.41 1.08
H 1.69 -0.72 1.11
H 1.06 1.69 1.23
H -0.66 1.21 1.50
H -0.80 2.06 -0.70
H 1.12 1.45 -2.50
H 2.05 1.14 -0.99
H -1.15 -2.12 -0.97
H -2.23 -0.91 -0.24

18
product, 4.6 kcal/mol relative to the reactant
C -0.29 -1.09 0.98
C 0.39 0.05 1.67
C 0.15 0.41 2.93
C -0.14 1.12 -1.99
C 1.08 0.51 -2.63
O 0.86 -0.68 -1.79
C -0.25 -0.01 -1.28
C -1.10 -0.64 -0.25
H -0.95 -1.60 1.67
H 0.46 -1.81 0.64
H 1.12 0.60 1.09
H 0.66 1.24 3.39
H -0.58 -0.12 3.53
H -0.68 2.05 -2.08
H 1.00 0.23 -3.68
H 2.04 0.95 -2.41
H -1.59 -1.51 -0.69
H -1.87 0.07 0.05

Bond lengths, start to saddle to product (Å; atoms in order): C3–C4 1.53, 1.86, 4.98; C1–C8 3.93, 1.70, 1.54


NCCC(Br)C(F)(F)F → Br.NC/C=C/C(F)(F)F (loss of hydrogen bromide)

16
reactant, positions in Å
C 0.47 0.35 -0.50
C -0.35 -0.87 -0.09
Br 0.75 -2.26 0.69
C 0.41 1.46 0.53
N 0.72 0.96 1.86
C -1.11 -1.46 -1.27
F -1.96 -0.53 -1.74
F -0.31 -1.81 -2.27
F -1.84 -2.52 -0.93
H 0.09 0.74 -1.45
H 1.50 0.04 -0.68
H -1.08 -0.62 0.67
H -0.61 1.86 0.56
H 1.06 2.28 0.20
H 0.68 1.70 2.54
H 1.65 0.57 1.89

16
transition state, 59.5 kcal/mol above the reactant
C 0.26 0.46 -0.54
C -0.60 -0.59 -0.18
Br 1.58 -2.13 0.46
C 0.55 1.57 0.45
N 0.41 1.06 1.81
C -1.24 -1.46 -1.22
F -2.38 -0.85 -1.57
F -0.50 -1.59 -2.32
F -1.55 -2.66 -0.77
H 0.35 0.68 -1.60
H 1.14 -0.40 -0.34
H -0.92 -0.72 0.84
H -0.18 2.37 0.30
H 1.54 1.98 0.22
H 0.50 1.81 2.48
H 1.13 0.38 2.01

16
product, 13.3 kcal/mol relative to the reactant
C 0.07 0.60 -0.60
C -0.88 -0.29 -0.34
Br 2.42 -1.96 0.99
C 0.74 1.43 0.45
N 0.30 1.09 1.80
C -1.50 -1.14 -1.40
F -2.83 -1.02 -1.40
F -1.07 -0.84 -2.63
F -1.23 -2.44 -1.19
H 0.41 0.74 -1.61
H 1.29 -1.75 0.17
H -1.25 -0.45 0.66
H 0.49 2.48 0.26
H 1.82 1.35 0.31
H 0.53 1.83 2.44
H 0.79 0.26 2.12

Changing bonds at start, saddle and product (Å; atoms numbered as listed): C1–H11 1.09, 1.25, 2.75; C2–Br3 1.94, 2.74, 3.93; Br3–H11 2.78, 1.95, 1.42


FC(F)(F)OCC(Br)OC(F)(F)F → FC(F)(F)OC(CBr)OC(F)(F)F

16
reactant, positions in Å
C 0.52 0.62 1.05
C -0.58 -0.33 0.65
Br -1.41 -0.97 2.30
O 1.21 1.08 -0.11
C 2.36 0.43 -0.38
F 3.28 0.61 0.57
F 2.19 -0.89 -0.50
F 2.84 0.90 -1.52
O -1.50 0.40 -0.12
C -2.14 -0.30 -1.09
F -2.83 -1.33 -0.61
F -2.97 0.52 -1.70
F -1.29 -0.79 -1.99
H 0.09 1.50 1.52
H 1.20 0.14 1.75
H -0.22 -1.20 0.13

16
transition state, 54.1 kcal/mol above the reactant
C 0.27 0.33 1.44
C -0.45 -0.25 0.37
Br -1.24 -1.02 2.50
O 1.15 1.00 -0.25
C 2.32 0.47 -0.40
F 3.24 0.93 0.48
F 2.32 -0.90 -0.21
F 2.84 0.66 -1.62
O -1.43 0.44 -0.16
C -2.15 -0.17 -1.19
F -2.91 -1.13 -0.71
F -2.88 0.76 -1.73
F -1.33 -0.68 -2.09
H -0.01 1.30 1.80
H 1.15 -0.17 1.80
H -0.14 -1.19 -0.07

16
product, -3.4 kcal/mol relative to the reactant
C 0.13 0.77 1.73
C -0.04 0.15 0.37
Br -1.11 0.00 2.99
O 0.99 0.65 -0.48
C 1.98 -0.22 -0.77
F 2.64 -0.61 0.33
F 1.53 -1.33 -1.36
F 2.83 0.38 -1.57
O -1.26 0.59 -0.14
C -1.84 -0.18 -1.10
F -2.04 -1.42 -0.67
F -3.01 0.36 -1.38
F -1.12 -0.25 -2.21
H -0.06 1.84 1.68
H 1.13 0.58 2.10
H -0.01 -0.94 0.41

Bond lengths, start to saddle to product (Å; atoms in order): C1–O4 1.43, 2.02, 2.37; C2–Br3 1.95, 2.40, 2.83; C1–Br3 2.79, 2.29, 1.93; C2–O4 2.41, 2.12, 1.43